Lowest calculated barriers found (gas phase, electronic energies; reactants and products apart)

product, barrier, reaction energy (kJ/mol)

Reactions of CCCC(=O)Cl.O=C=C1OCP1
CCCC(O)(Cl)C(=O)C1=PCO1	100 ± 4	-132 ± 4
CC/C=C(/Cl)O/C(O)=C1/OCP1	153 ± 4	-7 ± 4
Reactions of N#CSC1C=NCC1
C1=CCN=C1.N=C=S	161 ± 2	+47 ± 2
S=C=NN1C=CCC1	192 ± 2	+119 ± 2
S=C=NC1C=NCC1	250 ± 9	-13 ± 2
N#CSC1CC=NC1	272 ± 9	0 ± 2
[C-]#[N+]CCCSC#N	320 ± 2	+67 ± 2
[C]1NC2=NCCC2S1	349 ± 3	+81 ± 2
C1=CCCN=1.N=C=S	362 ± 9	+346 ± 9
Reactions of CC/N=C/C1=C(CO)CS1
C=C(CO)C(=S)/C=N/CC	112 ± 3	-1 ± 3
Reactions of C=CNC/C(C)=C(\C)N
C=C(C)C(C)(N)CC=N	154 ± 3	-11 ± 3
C/C=N/C/C(C)=C(\C)N	271 ± 3	-14 ± 3
C=C(C)C(C)N.C=C=N	273 ± 3	+113 ± 3
C=CNCC(C)C(C)=N	323 ± 3	-15 ± 3
Reactions of N[C@@H]1SSC(=C=O)[C@@H]2NC=C21
N=CC1=CC(=C=O)SSC1N	98 ± 3	-95 ± 3
N[C@@H]1SS[C@@]2(C=O)[C@@H]3N=C[C@@]132	250 ± 9	+63 ± 3
N/C=C1\C=N[C@H]1[C@H]1SSC1=O	266 ± 4	-35 ± 3
Reactions of C[C@@H](S)[C@@H](O)C=C=NS
C[C@@H](S)[C@@H](O)CC#[N+][S-]	178 ± 3	-48 ± 3
C#CNS.CC(S)C=O	218 ± 3	+139 ± 3
C=C=NS.CC(S)C=O	272 ± 3	+64 ± 3
O[C@H]1[C@H]2[C@@H](C[C@H]1S)N2S	305 ± 3	-27 ± 3
C=CC(O)C=C=NS.S	319 ± 3	+107 ± 3